Easiest reactions found, calculated (gas phase, no zero-point energy; reactants and products apart; closed-shell steps only)

Reactant: CC1=C(C(C)C)C1O
Product: C/C(C=O)=C\C(C)C
Barrier: 40.7 ± 0.3 kcal/mol
Reaction energy: -38.0 ± 0.3 kcal/mol

Reactant: CC1=C(C(C)C)C1O
Product: C=C1C=C1C(C)C.O
Barrier: 62.2 ± 0.3 kcal/mol
Reaction energy: 21.6 ± 0.3 kcal/mol

Reactant: CC1=C(C(C)C)C1O
Product: CC1=CC1=C(C)C.O
Barrier: 63.0 ± 0.3 kcal/mol
Reaction energy: 20.9 ± 0.3 kcal/mol

Reactant: CC1=C(C(C)C)C1O
Product: C/C(C=O)=C/C(C)C
Barrier: 76.2 ± 0.4 kcal/mol
Reaction energy: -35.7 ± 0.3 kcal/mol


Reactant: CC(F)(PN)N(N)C#CO
Product: C[C@@]1(F)N(N)[C][C@@H](O)P1N
Barrier: 29.5 ± 0.8 kcal/mol
Reaction energy: -21.8 ± 0.7 kcal/mol

Reactant: CC(F)(PN)N(N)C#CO
Product: CC(F)([P-]N)[N+](N)=C=CO
Barrier: 36.0 ± 0.7 kcal/mol
Reaction energy: 19.0 ± 2.1 kcal/mol

Reactant: CC(F)(PN)N(N)C#CO
Product: C=C(PN)N(N)C#CO.F
Barrier: 39.3 ± 0.7 kcal/mol
Reaction energy: 15.8 ± 0.7 kcal/mol

Reactant: CC(F)(PN)N(N)C#CO
Product: C[C@@]1(F)PN[C@@H](O)[C]N1N
Barrier: 43.2 ± 0.7 kcal/mol
Reaction energy: -12.8 ± 0.7 kcal/mol

Reactant: CC(F)(PN)N(N)C#CO
Product: NP[C@@]1(F)C[C@H](O)[C]N1N
Barrier: 45.8 ± 0.8 kcal/mol
Reaction energy: -18.8 ± 0.7 kcal/mol

Reactant: CC(F)(PN)N(N)C#CO
Product: CC(F)(PN)[N+](N)=C=C[O-]
Barrier: 57.2 ± 0.7 kcal/mol
Reaction energy: -8.1 ± 0.7 kcal/mol

Reactant: CC(F)(PN)N(N)C#CO
Product: C.N/P=C(\F)N(N)C#CO
Barrier: 103.0 ± 0.7 kcal/mol
Reaction energy: 24.4 ± 0.7 kcal/mol


Reactant: CCN(C)C(F)(CC)PC
Product: CC/C(=P/C)N(C)CC.F
Barrier: 33.1 ± 0.7 kcal/mol
Reaction energy: 9.8 ± 0.7 kcal/mol

Reactant: CCN(C)C(F)(CC)PC
Product: CC.CCN(C)/C(F)=P/C
Barrier: 95.7 ± 0.7 kcal/mol
Reaction energy: 13.2 ± 0.7 kcal/mol


Reactant: CCC(N)(O)CCBr
Product: CCC(=O)CCBr.N
Barrier: 40.3 ± 0.6 kcal/mol
Reaction energy: 6.4 ± 0.6 kcal/mol

Reactant: CCC(N)(O)CCBr
Product: CCC(=N)CCBr.O
Barrier: 54.2 ± 0.6 kcal/mol
Reaction energy: 12.9 ± 0.6 kcal/mol

Reactant: CCC(N)(O)CCBr
Product: CC/C(N)=C/CBr.O
Barrier: 54.3 ± 0.6 kcal/mol
Reaction energy: 11.6 ± 0.6 kcal/mol

Reactant: CCC(N)(O)CCBr
Product: C/C=C(\N)CCBr.O
Barrier: 55.3 ± 0.6 kcal/mol
Reaction energy: 14.7 ± 0.6 kcal/mol

Reactant: CCC(N)(O)CCBr
Product: Br.C=CC(N)(O)CC
Barrier: 58.0 ± 0.6 kcal/mol
Reaction energy: 21.7 ± 0.6 kcal/mol

Reactant: CCC(N)(O)CCBr
Product: CCBr.CCC(N)=O
Barrier: 71.4 ± 0.6 kcal/mol
Reaction energy: -3.0 ± 0.6 kcal/mol

Reactant: CCC(N)(O)CCBr
Product: CC.NC(=O)CCBr
Barrier: 80.4 ± 0.6 kcal/mol
Reaction energy: -2.7 ± 0.6 kcal/mol


Reactant: BCC(C)(O)O.O=C=C=C=CS
Product: CC1(O)C[BH-](C(S)C#CC=O)[OH+]1
Barrier: 14.2 ± 0.8 kcal/mol
Reaction energy: -41.8 ± 0.9 kcal/mol

Reactant: BCC(C)(O)O.O=C=C=C=CS
Product: CC(O)(O)CBC(=O)C#CCS
Barrier: 33.4 ± 0.8 kcal/mol
Reaction energy: -30.6 ± 0.8 kcal/mol

Reactant: BCC(C)(O)O.O=C=C=C=CS
Product: CC(O)(O)C[BH2-]/C(C=S)=C\C#[O+]
Barrier: 42.4 ± 2.2 kcal/mol
Reaction energy: -25.3 ± 0.8 kcal/mol

Reactant: BCC(C)(O)O.O=C=C=C=CS
Product: BCC(C)(O)OC(=O)C=C=CS
Barrier: 45.2 ± 0.9 kcal/mol
Reaction energy: -42.7 ± 0.8 kcal/mol


Reactant: C=COCBO.NC1NCN1
Product: CC(NC1NCN1)OCBO
Barrier: 59.0 ± 0.8 kcal/mol
Reaction energy: -19.2 ± 0.8 kcal/mol